Calculated reactions, lowest barriers found (gas phase, electronic energies; reactants and products apart; closed-shell steps only; machine-learned potential)

Start: CCOC(O)S.NCPO
  CCOC(S)OPO.CN   ΔE -40 ± 3 kJ/mol, Ea = 245 ± 3 kJ/mol
Start: C=N/C(C)=C\P.CC#CCO
  CC1=NCC(CO)=C(C)C1P   ΔE -263 ± 3 kJ/mol, Ea = 106 ± 3 kJ/mol
Start: [SiH3]CCCBr
  Br.C=CC[SiH3]   ΔE 85 ± 2 kJ/mol, Ea = 242 ± 2 kJ/mol
  Br.[SiH3]C1CC1   ΔE 110 ± 2 kJ/mol, Ea = 285 ± 2 kJ/mol
  C1CC1.[SiH3]Br   ΔE 20 ± 2 kJ/mol, Ea = 304 ± 2 kJ/mol
  CCC[SiH2]Br   ΔE -150 ± 2 kJ/mol, Ea = 306 ± 2 kJ/mol
  BrC1CC[SiH2]1.[H][H]   ΔE 131 ± 1 kJ/mol, Ea = 351 ± 1 kJ/mol
  BrCC1C[SiH2]1.[H][H]   ΔE 182 ± 2 kJ/mol, Ea = 393 ± 2 kJ/mol
  C=C.[SiH3]CBr   ΔE 112 ± 2 kJ/mol, Ea = 400 ± 2 kJ/mol
  [H][H].[SiH2]=CCCBr   ΔE 229 ± 2 kJ/mol, Ea = 405 ± 2 kJ/mol
  CCC([SiH3])Br   ΔE -1 ± 1 kJ/mol, Ea = 447 ± 2 kJ/mol
Start: COC(=O)CCC(Br)C(=O)O
  COC1(O)CCC(Br)=C(O)O1   ΔE 126 ± 3 kJ/mol, Ea = 214 ± 3 kJ/mol
  Br.COC(=O)C/C=C/C(=O)O   ΔE 76 ± 3 kJ/mol, Ea = 256 ± 3 kJ/mol
  C=C(Br)C(=O)O.C=C(O)OC   ΔE 217 ± 3 kJ/mol, Ea = 274 ± 3 kJ/mol
  COC(=O)CCCBr.O=C=O   ΔE -32 ± 3 kJ/mol, Ea = 321 ± 3 kJ/mol
  COC(=O)CCC(Br)=C(O)O   ΔE 95 ± 3 kJ/mol, Ea = 322 ± 3 kJ/mol
  CO/C(O)=C/CC(Br)C(=O)O   ΔE 106 ± 3 kJ/mol, Ea = 322 ± 3 kJ/mol
  CO.O=C=CCC(Br)C(=O)O   ΔE 178 ± 3 kJ/mol, Ea = 326 ± 3 kJ/mol
  COC(=O)CCC(Br)=C=O.O   ΔE 175 ± 3 kJ/mol, Ea = 345 ± 3 kJ/mol
Start: COP(=O)(OC)[C@@H]1C[C@H](S(C)(=O)=O)CO1
  C=S(=O)(O)C1COC(P(=O)(OC)OC)C1   ΔE 194 ± 4 kJ/mol, Ea = 271 ± 4 kJ/mol
Start: C[C@@H](CN)[C@](C)(F)CO
  C=C(CO)C(C)CN.F   ΔE 79 ± 3 kJ/mol, Ea = 237 ± 3 kJ/mol
  C/C(=C/O)C(C)CN.F   ΔE 70 ± 3 kJ/mol, Ea = 250 ± 3 kJ/mol
  C/C(CN)=C(/C)CO.F   ΔE 86 ± 3 kJ/mol, Ea = 283 ± 3 kJ/mol
  C[C@H]1CNC[C@@]1(C)F.O   ΔE 12 ± 3 kJ/mol, Ea = 354 ± 3 kJ/mol
Start: CC(C=S)CC(O)=C=O
  CC1CC2(O)[S+]3C1C32[O-]   ΔE -122 ± 3 kJ/mol, Ea = 69 ± 3 kJ/mol
  CC1CSC(=O)C(=O)C1   ΔE -175 ± 3 kJ/mol, Ea = 98 ± 3 kJ/mol
  CC(C[S-])CC(=O)C#[O+]   ΔE 106 ± 9 kJ/mol, Ea = 168 ± 9 kJ/mol
  C/C(=C/S)CC(O)=C=O   ΔE 0 ± 3 kJ/mol, Ea = 265 ± 3 kJ/mol
Start: C/N=C1/CC(N)=C(C)C1=S
  CNC1=CC(N)=C(C)C1=S   ΔE -3 ± 3 kJ/mol, Ea = 272 ± 3 kJ/mol
  C/N=C1/CC(=N)C(C)=C1S   ΔE 27 ± 3 kJ/mol, Ea = 308 ± 3 kJ/mol
  CC1=C2SCN=C2CC1N   ΔE -23 ± 3 kJ/mol, Ea = 400 ± 3 kJ/mol
Start: C=C[C@@H](CCO)C[C@@H](C=C)C(C)=O
  C=CC1=C(C)OCCC(CCO)C1   ΔE -10 ± 2 kJ/mol, Ea = 214 ± 2 kJ/mol
Start: OCCCCC(Br)c1cccs1
  C=CCCC(Br)c1cccs1.O   ΔE 46 ± 4 kJ/mol, Ea = 300 ± 4 kJ/mol
  OCC[C@@H]1C[C@@H](Br)[C@]12C=CCS2   ΔE 95 ± 4 kJ/mol, Ea = 347 ± 4 kJ/mol
  C=O.CCCC(Br)c1cccs1   ΔE 75 ± 4 kJ/mol, Ea = 392 ± 4 kJ/mol
  OC[C@@H]1CC[C@@H](Br)[C@@H]2C=C[C@@H]1S2   ΔE 301 ± 4 kJ/mol, Ea = 407 ± 4 kJ/mol
Start: CC#CO[C@@]1(Cl)C[C@H]1O
  CC=C=O.OC1C=C1Cl   ΔE 26 ± 3 kJ/mol, Ea = 189 ± 3 kJ/mol
  CC(=C=O)C/C(Cl)=C\O   ΔE -210 ± 3 kJ/mol, Ea = 198 ± 3 kJ/mol
  C/C=C1/O[C@@H]2C[C@]2(Cl)O1   ΔE -142 ± 3 kJ/mol, Ea = 222 ± 3 kJ/mol
  C[C@H]1[C]O[C@@]2(Cl)C[C@H]2O1   ΔE 70 ± 3 kJ/mol, Ea = 277 ± 3 kJ/mol
  CC1=[C-][O+]=C(Cl)C(O)C1   ΔE 57 ± 9 kJ/mol, Ea = 305 ± 9 kJ/mol
  CC#COC1(Cl)C=C1.O   ΔE 127 ± 3 kJ/mol, Ea = 309 ± 3 kJ/mol
Start: C=C[C@@H](CF)C[C@@H](C=C)CC#N
  N#CCC1CCCC=C(CF)C1   ΔE -89 ± 4 kJ/mol, Ea = 200 ± 4 kJ/mol
  C[C@@H]1CC=C(CF)C[C@@H]1CC#N   ΔE -110 ± 4 kJ/mol, Ea = 213 ± 4 kJ/mol